Computed reactions and their energies (gas phase, electronic energies; products apart; closed-shell steps only; from a machine-learned potential, ±2 kJ/mol)

product, reaction energy (kJ/mol)

From C=N[C@@H](C)[C@@H](F)CC
C/C=C/F.C/C=N/C	101
C=NC(C)/C=C/C.F	61  (loss of hydrogen fluoride)
C/C=C\F.C/C=N\C	113
C[C@@H]1NCCC[C@@H]1F	-69
C[C@@H]1NC[C@H](C)[C@@H]1F	-50